Isomers by computed energy, kcal/mol (electronic energies, gas phase; best shapes found; from a machine-learned potential, ±0.7 kcal/mol)

| isomer | energy |
|---|---|
| CNC(=O)C(N)CC(=O)O | 0.0 |
| CN[C@@]1(O)OC(=O)C[C@@H]1N | 13.6 |
| C/N=C1\OC(O)(O)CC1N | 24.9 |
| CNC1=C(N)CC(O)(O)O1 | 35.9 |

| isomer | energy |
|---|---|
| NCC(=O)NCc1ccncc1 | 0.0 |
| N/C=C(/O)NCc1ccncc1 | 25.9 |
| NCC1=NCC2(C=CN=CC2)O1 | 34.7 |
| NCC1=NC[C@@H]2C=CN=C[C@H]2O1 | 39.5 |

| isomer | energy |
|---|---|
| CN(C)C(N)C(=O)NCN | 0.0 |
| CN(C)C(N)/C(O)=N/CN | 16.4 |
| CN(C)C(N)C1(O)NCN1 | 32.0 |

| isomer | energy |
|---|---|
| O=C1O[C@@H]2C[C@@]1(F)BO2 | 0.0 |
| C=C(F)[BH-](C#[O+])OC=O | 9.8 |
| O=CCC1(F)O[BH-]1C#[O+] | 35.8 |
| O=C1OC2CC3(F)[BH-]1[O+]23 | 44.0 |
| [O+]#C[BH-]1OC2CC1(F)O2 | 44.6 |